Computed reactions, easiest found (electronic energies, gas phase; products apart; closed-shell steps only; from a machine-learned potential, ±0.8 kcal/mol)

Reactions of BOCC(C)/C(=C/CC)CC

| product | barrier (kcal/mol) | reaction energy (kcal/mol) | kind |
|---|---|---|---|
| BOCC(C)C(=C)/C=C/C.C | 82.2 | 15.3 | loss of methane |